[1,3] hydrogen shift: 13 computed examples (gas phase, electronic energies; closed-shell steps only; from a machine-learned potential)

(barrier, reaction energy; kJ/mol)
CCN1CNN=CC1S → CC[NH+]1CNN=CC1[S-]: 111 ± 3, 64 ± 3
CN/C(C)=N/C=O → C/N=C(\C)NC=O: 162 ± 2, 0 ± 2
N#CCC(=O)C=C=C(O)S → N#CCC(=O)/C=C/C(O)=S: 177 ± 3, -111 ± 3
COC1=CNNC(=O)O1 → COC1=CNN=C(O)O1: 214 ± 3, 54 ± 3
CC1=C(F)CC(=O)N1 → CC1=C(F)CC(O)=N1: 219 ± 2, 44 ± 2
C=C(S)C(CC)CO → CCC(CO)C(C)=S: 224 ± 2, -25 ± 2
CON(C)/C(=C/O)P(N)SC → CON(C)C(C=O)P(N)SC: 250 ± 3, -18 ± 3
CC[Si](C)(C)C(=O)C=S → CC[Si](C)(C)C(O)=C=S: 268 ± 9, 30 ± 3
CC(N=O)C(C)(N)N → C/C(=N\O)C(C)(N)N: 278 ± 2, -74 ± 2
C/C=C/C(C)C(=N)CCN → C/C=C/C(C)=C(/N)CCN: 281 ± 3, -5 ± 3
CNC1(CO)CC=C1C → C[NH2+]C1([CH-]O)CC=C1C: 307 ± 3, 284 ± 3
C/N=C/[C@@H](C)[C@@H](C)NC → CN/C=C(/C)C(C)NC: 310 ± 3, 11 ± 3
O=C(F)C1CN1 → O/C(F)=C1\CN1: 354 ± 2, 166 ± 2